Computed barriers for different R in [R]CC=O with hydrogen bromide (gas phase, electronic energies; reactants and products apart; closed-shell steps only; lowest routes found; ±0.6 kcal/mol)

R = methoxycarbonyl: Br.COC(=O)CC=O → COC(C)=O.O=CBr

barrier, reaction energy (kcal/mol)
phenyl: 54, 0
bromo: 55, -2
cyano: 55, -5
H: 55, -2
cyclobutyl: 55, 0
methoxycarbonyl: 55, -3
trifluoromethoxy: 59, -2